[1,3] hydrogen shift: 6 computed examples (electronic energies, gas phase; closed-shell steps only; from a machine-learned potential)

(reaction energy, barrier; kJ/mol)
CC(=C=C(N)S)NN>>C/C(=C/C(N)=S)NN  -164 ± 2  133 ± 2
NC(=O)CC(=O)C[C@H](O)[C@H]1CO1>>N=C(O)CC(=O)C[C@H](O)[C@H]1CO1  59 ± 4  199 ± 4
BC(C)(C)CN=S>>BC(C)(C)/C=N/S  -73 ± 9  221 ± 9
CC(=O)C1CN(C)C1=N>>C/C(O)=C1/CN(C)C1=N  44 ± 3  293 ± 3
CC(=O)CC(O)C(N)=O>>CC(=O)C/C(O)=C(/N)O  108 ± 3  305 ± 3
CC(=O)NC(O)CC(=O)CBr>>CC(=O)NC(O)/C=C(\O)CBr  36 ± 3  338 ± 3